[1,3] hydrogen shift: 6 computed examples (gas phase, no zero-point energy; closed-shell steps only; from a machine-learned potential, ±3 kJ/mol)

(barrier, reaction energy; kJ/mol)
- CC(C)(N)C(N)(S)S → CC(C)(N)C([NH3+])([S-])S: 143, +55
- COCC(O)COP(=O)(O)O → COCC(O)C[OH+]P(=O)([O-])O: 191, +106
- C=C(PN(C)O)C(C)(C)O → C/C(=P/N(C)O)C(C)(C)O: 223, -5
- CC#C/C=C(/N)Cl → CC#CCC(=N)Cl: 260, -12
- CNC(=N)N=C(C)C → C=C(C)NC(=N)NC: 283, +27
- CNCC(=O)CNOC → CN/C=C(/O)CNOC: 293, +45